Loss of formic acid, calculated (electronic energies, gas phase; relative to separate molecules; products apart, ions in contact; closed-shell steps only; from a machine-learned potential)

barrier, reaction energy in kJ/mol
O=C(O)C/C=C\C1CO1>>C=C/C=C1\CO1.O=CO  300 ± 2  133 ± 2
O=CSC1CN1.OCN(O)S>>O=CO.OCN=[SH+].[S-]C1CN1  224 ± 3  49 ± 9
CNCCCOCO>>CCCNC.O=CO  392 ± 9  -37 ± 2
O[C@H]1CN2O[C@H]2O1>>C=NC=O.O=CO  194 ± 9  -136 ± 2